[1,5] shift of a group: 6 computed examples (gas phase, no zero-point energy; closed-shell steps only)

barrier, reaction energy in kcal/mol
NC1NC(=O)/C(=N\OCP)O1>>NC1NC(OCP)=C(N=O)O1  71 ± 1  35 ± 1
OC/C(O)=C(Br)\N=C\S>>C=C(O)/C(Br)=N\C(O)S  55 ± 1  7 ± 1
C=C/C(CC)=C(/Cl)N(C)C=C>>C=C/N=C(Cl)/C(=C\CC)CC  63 ± 2  -12 ± 1
COC[O+]=S(C)(=O)C1=CCC1>>C[O+]1CCC=C=S(C)(=O)OC1  90 ± 1  46 ± 1
CC1=NC(O)SC1=S>>Cc1ncsc1SO  76 ± 1  5 ± 1
CC(O)C#CN=S>>CC=C=C=NSO  55 ± 2  -12 ± 2